Computed reactions, easiest found (gas phase, no zero-point energy; products apart; closed-shell steps only; machine-learned potential)

CC/N=C(\C)C(C)(O)F
1. CC/N=C(\C)C(C)=O.F; activation energy 44.0 ± 0.6 kcal/mol; reaction energy 10.6 ± 0.6 kcal/mol
2. C=C(O)/C(C)=N/CC.F; activation energy 48.7 ± 0.7 kcal/mol; reaction energy 16.5 ± 0.6 kcal/mol
3. C=C.CC(=N)C(C)(O)F; activation energy 73.6 ± 0.6 kcal/mol; reaction energy 21.5 ± 0.6 kcal/mol
4. C.C=NC(=C)C(C)(O)F; activation energy 80.1 ± 0.6 kcal/mol; reaction energy 27.3 ± 0.6 kcal/mol
5. C.CC/N=C(\C)C(=O)F; activation energy 91.5 ± 0.6 kcal/mol; reaction energy 10.2 ± 0.6 kcal/mol

---

CC1(C)C=CCCO1
1. C=CC=C(C)C.C=O; activation energy 55.0 ± 0.4 kcal/mol; reaction energy 30.6 ± 0.3 kcal/mol
2. C=C(C)/C=C\CCO; activation energy 68.2 ± 0.3 kcal/mol; reaction energy 14.2 ± 0.3 kcal/mol
3. C=C/C=C\C(C)(C)O; activation energy 73.9 ± 0.3 kcal/mol; reaction energy 10.9 ± 0.3 kcal/mol
4. CC(C)=CCCC=O; activation energy 75.5 ± 0.4 kcal/mol; reaction energy 3.2 ± 0.3 kcal/mol
5. C[C@@]12C[C@@H]1CCCO2; activation energy 85.2 ± 0.4 kcal/mol; reaction energy 11.3 ± 0.3 kcal/mol
6. CC1C=CC(C)(C)O1; activation energy 95.6 ± 0.3 kcal/mol; reaction energy -1.1 ± 0.3 kcal/mol

---

C=C=C(S)[Si](C)([SiH3])CC
1. CC[Si](C)([SiH3])C1=C(C)S1; activation energy 52.9 ± 0.6 kcal/mol; reaction energy 6.0 ± 0.6 kcal/mol
2. C=[Si]([SiH3])CC.CC#CS; activation energy 62.3 ± 0.6 kcal/mol; reaction energy 54.4 ± 0.6 kcal/mol
3. C=C=C(C)[Si]([SiH3])(S)CC; activation energy 73.1 ± 2.1 kcal/mol; reaction energy -16.7 ± 0.6 kcal/mol